Easiest reactions found, calculated (gas phase, electronic energies; products apart; closed-shell steps only)

Start: CN(O)C(=C=N)CF
→ C/N=C(\CF)C(=N)O: barrier 171 ± 2 kJ/mol, energy change -243 ± 2 kJ/mol  ([1,3] shift of a group)
→ C/N=C(/C#N)CF.O: barrier 172 ± 2 kJ/mol, energy change -188 ± 2 kJ/mol  (loss of water)
→ C=NC(=C=N)CF.O: barrier 205 ± 9 kJ/mol, energy change -100 ± 2 kJ/mol  (loss of water)
→ C=C(C#N)N(C)O.F: barrier 206 ± 2 kJ/mol, energy change -75 ± 2 kJ/mol  (loss of hydrogen fluoride)
→ C=C(C(=N)F)N(C)O: barrier 208 ± 2 kJ/mol, energy change -98 ± 2 kJ/mol  ([1,3] shift of a group)
→ C/[N+]([O-])=C(/C=N)CF: barrier 265 ± 2 kJ/mol, energy change -70 ± 2 kJ/mol
→ CN(O)C1(CF)C=N1: barrier 277 ± 2 kJ/mol, energy change 53 ± 2 kJ/mol

Start: COC(CN)(CN(C)N)ON
→ COC(=O)CN(C)N.NCN: barrier 205 ± 9 kJ/mol, energy change -177 ± 3 kJ/mol
→ CO/C(=C/N(C)N)CN.NO: barrier 258 ± 3 kJ/mol, energy change 89 ± 3 kJ/mol
→ C/N=C\C(CN)(OC)ON.N: barrier 304 ± 3 kJ/mol, energy change -24 ± 3 kJ/mol  (loss of ammonia)

Start: O=C=C(N=O)N1C=NO1
→ O=C=C(N=O)/N=C/N=O: barrier 48 ± 9 kJ/mol, energy change -117 ± 9 kJ/mol  (ring opening)

Start: CC#C[SiH]1CC1=C=O
→ CC#C[Si-]1CC1C#[O+]: barrier 155 ± 2 kJ/mol, energy change 35 ± 2 kJ/mol  ([1,2] hydrogen shift)
→ C=C=C=[SiH]CC=C=O: barrier 201 ± 3 kJ/mol, energy change 100 ± 2 kJ/mol
→ CC#C[SiH2]C=C=C=O: barrier 251 ± 2 kJ/mol, energy change 47 ± 2 kJ/mol
→ C=C=C=[SiH]C(=C)C=O: barrier 299 ± 2 kJ/mol, energy change 83 ± 2 kJ/mol